Lowest calculated barriers found (electronic energies, gas phase; products apart)

reaction, barrier, reaction energy (kJ/mol)
CC1=C(C=O)ONC(=O)O1 -> CC(=O)C(=O)C=O.N=C=O | 128 ± 9 | -101 ± 3
CC1=C(C=O)ONC(=O)O1 -> CC1=C(C=O)ON=C(O)O1 | 214 ± 3 | +45 ± 3
CC1=C(C=O)ONC(=O)O1 -> CC(=O)C(C=O)ON=C=O | 270 ± 3 | +66 ± 3